Lowest calculated barriers found (gas phase, no zero-point energy; relative to separate molecules; closed-shell steps only; from a machine-learned potential)

reaction, barrier, reaction energy (kcal/mol)
C=C(O)/C=N/C.Cc1[c-][n+]#co1>>C/N=C/[C@]1(O)C[C@@]2(C)OC#[N+][C-]12  19 ± 2  -48 ± 2
C=C(O)/C=N/C.Cc1[c-][n+]#co1>>C/N=C/[C@]1(O)C[C@]2(C)[C]N=C1O2  19 ± 2  -26 ± 2
C#C/N=C(\C)SC>>C=C=NC(=C)SC  51 ± 1  1 ± 1
CO/C(Br)=C(Cl)\C=C/O>>COC(Br)/C(Cl)=C\C=O  33 ± 1  -5 ± 1
C=NC1NN1C.CC1NOC1=N>>C[C@H]1NO[C@]1(N)C/N=C1/NN1C  52 ± 1  -15 ± 1